Calculated reactions, lowest barriers found (gas phase, electronic energies; reactants and products apart; closed-shell steps only)

product, barrier, reaction energy (kJ/mol)

From C=C(C(C)C)C(O)OC
C=C(C=O)C(C)C.CO	188 ± 2	+38 ± 2  (loss of methanol)
C/C(=C/O)C(C)C.C=O	206 ± 2	+58 ± 2  (loss of formaldehyde)
C/C(=C\O)C(C)C.C=O	214 ± 2	+57 ± 2  (loss of formaldehyde)
CO[C@H]1O[C@]1(C)C(C)C	263 ± 2	+31 ± 2
C.C=C=C(C)C.O=CO	373 ± 2	+80 ± 2

From N=CC(=N)C=S.NCC1(N)CC1
N=C/C(N)=C\SNCC1(N)CC1	126 ± 4	-74 ± 4  (addition)
N/C=C(/C=S)NC(N)C1(N)CC1	130 ± 4	-148 ± 4  (addition)
N=C=CS.N=CNC1(CN)CC1	173 ± 4	+11 ± 4

From C=C(N)/C=C(\N)OC
COC(=N)/C=C(\C)N	91 ± 2	-42 ± 2  ([1,5] hydrogen shift)
C=C=CC(=N)OC.N	190 ± 2	+101 ± 2  (loss of ammonia)
CO/C(N)=C/C(C)=N	236 ± 2	-34 ± 2  ([1,3] hydrogen shift)
C=C(N)C=C=N.CO	256 ± 2	+120 ± 2  (loss of methanol)
COC(=N)CC(C)=N	257 ± 2	-46 ± 2

From N=C=NN=O.O[N+]12C=C1[CH-]2
N#C[N-][N+](=O)C1[C-]2C[N+]21O	-35 ± 3	-207 ± 3  (addition)
N=C(/N=N/[O-])C1C2=C[N+]21O	4 ± 3	-119 ± 3  (addition)

From C/C=N/C(C)(Br)OC
Br.C=C(/N=C/C)OC	105 ± 2	+90 ± 2  (loss of hydrogen bromide)
C/C=N/C(CBr)OC	255 ± 2	+27 ± 2
C=CNC(C)(Br)OC	293 ± 2	+22 ± 2  ([1,3] hydrogen shift)
C=C(Br)/N=C/C.CO	326 ± 2	+99 ± 2  (loss of methanol)

From CN=C=C(C)NO
C[NH+]=C=C(C)N[O-]	103 ± 2	+46 ± 2  ([1,5] hydrogen shift)
C/N=C/C(C)=[NH+]\[O-]	113 ± 2	-77 ± 2  ([1,4] hydrogen shift)
C/N=C/C(C)=N/O	199 ± 2	-123 ± 2  ([1,3] hydrogen shift)

From C=C(C#CCl)C(=C)ON
NOC1=C(C#CCl)CC1	179 ± 3	+22 ± 3  (ring closure (ring of 4))

From C=C1OC1F.O/N=C1/NOP1
O/N=C1/NOP1C[C@H]1O[C@H]1F	96 ± 3	-166 ± 3  (addition)
O/N=C1/NOP1C[C@H]1O[C@@H]1F	107 ± 3	-167 ± 3  (addition)
C[C@]1([C@@]2(N=O)NOP2)O[C@@H]1F	140 ± 3	-81 ± 3  (addition)